Isomers, calculated energies in kcal/mol (gas phase, no zero-point energy; best shapes found; from a machine-learned potential, ±0.6 kcal/mol)

isomer,energy
O=C=NC1CNCS1,0
N#COC1CNCS1,25
C=NCC(S)OC#N,42

isomer,energy
NC(O)C(=O)CCF,0
N/C(O)=C(\O)CCF,9
N[C@H]1O[C@]1(O)CCF,17
O[C@H]1N[C@@]1(O)CCF,22

isomer,energy
CC1(C)OCCC1(O)Br,0
CCOC(C)(C)C(=O)Br,1
C=CC(O)(Br)C(C)(C)O,7
C=C(C)C(O)(Br)CCO,9

isomer,energy
O=C1NC12CC2,0
C1CC1=C1NO1,48
C1CC12C1ON12,58